Loss of methylamine, calculated reaction energy and barrier (gas phase, electronic energies; products apart; closed-shell steps only)

reaction energy, barrier in kcal/mol
CO[C@@](C)(N)[C@H](O)PC → CN.CPC(O)C(C)=O: 4.9 ± 0.6, 74.4 ± 0.6
BCCC(N)(CC)NC → BCCC(=N)CC.CN: 12.9 ± 0.6, 55.3 ± 0.6
CCC(C)([SiH3])CSNC → CCC1(C)CS[SiH2]1.CN: -15.3 ± 0.6, 65.2 ± 2.1
CC#COCCN(C=N)NC → CC#COC/C=N/C=N.CN: 2.1 ± 0.8, 56.8 ± 0.8